Loss of hydrogen: 10 computed examples (gas phase, electronic energies; products apart; closed-shell steps only; ±0.5 kcal/mol)

(reaction energy, barrier; kcal/mol)
C[SiH2]OC(C)CO | C[C@@H]1CO[Si@H](C)O1.[H][H] | -14 | 37
C/N=N\C=O | C=NN=C=O.[H][H] | 9 | 52
OC=C1CNC1 | O=CC1=CNC1.[H][H] | 22 | 59
N=C([SiH3])PN | N=C1[SiH2]P1N.[H][H] | 42 | 63
NSC(O)[SiH3] | NSC1O[SiH2]1.[H][H] | 22 | 64
C[C@@H]1CC[C@@H](C)C1=CN | CC1=C(C=N)C(C)CC1.[H][H] | 28 | 75
C=C=C(Cl)CF | C#C/C(Cl)=C/F.[H][H] | 37 | 78
N=C([SiH3])PN | NPC1=N[SiH2]1.[H][H] | 33 | 80
CC(O)SCCl | CC(=O)SCCl.[H][H] | 16 | 86
CC#C[C@@H]1CNC[C@H](O)O1 | CC#C[C@@H]1CN2C[C@]2(O)O1.[H][H] | 48 | 89